Calculated reactions (electronic energies, gas phase; ±2 kJ/mol)

N#COC1(Cl)CCS1

| product | barrier (kJ/mol) | kind |
|---|---|---|
| ClC1=CCS1.N=C=O | 117 | loss of isocyanic acid |
| Cl.N#COC1=CCS1 | 200 | loss of hydrogen chloride |
| N#CCl.O=C1CCS1 | 201 |  |
| N#CSCCC(=O)Cl | 203 |  |